Calculated reactions (gas phase, electronic energies; relative to separate molecules; closed-shell steps only; machine-learned potential)

reaction, barrier (eV)
C#C/C(C)=N\N.C=C=C=CN=C>>C=NC1C#CCC(/C(C)=N\N)=C1  1.25 ± 0.04
C#C/C(C)=N\N.C=C=C=CN=C>>C#C/C(=C\N=C)C(=C)/C(C)=N\N  1.30 ± 0.04
C=C1NC[C@@H](C)[C@H](C)[C@H]1C>>CC1=NC[C@@H](C)[C@H](C)[C@H]1C  2.59 ± 0.03
C=C1NC[C@@H](C)[C@H](C)[C@H]1C>>[CH-]=C1[NH2+]C[C@@H](C)[C@H](C)[C@H]1C  3.29 ± 0.03
C=C1NC[C@@H](C)[C@H](C)[C@H]1C>>C[C@@H]1[C@H]2CC[C@H]2NC[C@H]1C  4.53 ± 0.09
C=C1NC[C@@H](C)[C@H](C)[C@H]1C>>C=CNC[C@@H](C)[C@H](C)C=C  5.00 ± 0.03
C[C@@H]1OC(O)=N[C@H](C)O1>>C/C=N/C(=O)O.CC=O  1.16 ± 0.03
C[C@@H]1OC(O)=N[C@H](C)O1>>C/C=N\C(=O)O.CC=O  1.33 ± 0.03
C[C@@H]1OC(O)=N[C@H](C)O1>>C[C@@H]1OC(=O)N[C@H](C)O1  1.57 ± 0.03
C[C@@H]1OC(O)=N[C@H](C)O1>>C=COC(C)OC(=N)O  3.45 ± 0.03